Lowest calculated barriers found (gas phase, no zero-point energy; products apart; closed-shell steps only; from a machine-learned potential)

reactant: CCCN(C)N=C=O
product: CC/C=N/C.N#CO
barrier: 47.3 ± 0.6 kcal/mol
reaction energy: +7.5 ± 0.6 kcal/mol

reactant: CCCN(C)N=C=O
product: C=NCCC.N#CO
barrier: 48.3 ± 0.6 kcal/mol
reaction energy: +10.9 ± 0.6 kcal/mol

reactant: CCCN(C)N=C=O
product: CC/C=N\C.N#CO
barrier: 49.2 ± 0.6 kcal/mol
reaction energy: +11.3 ± 0.6 kcal/mol

reactant: CCCN(C)N=C=O
product: C=NCCC.N=C=O
barrier: 60.5 ± 0.6 kcal/mol
reaction energy: -13.8 ± 0.6 kcal/mol

reactant: CCCN(C)N=C=O
product: C/N=N/C=O.C=CC
barrier: 64.7 ± 0.6 kcal/mol
reaction energy: +30.7 ± 0.6 kcal/mol

reactant: CCCN(C)N=C=O
product: CC1CN(C)N=C1O
barrier: 77.8 ± 0.6 kcal/mol
reaction energy: -11.0 ± 0.6 kcal/mol


reactant: C=CC/C(=C\CC)C1CS1
product: C=CC/C(=C/C=S)CCC
barrier: 59.9 ± 2.1 kcal/mol
reaction energy: -3.2 ± 0.7 kcal/mol

reactant: C=CC/C(=C\CC)C1CS1
product: C=CC/C(=C\CC)C(=C)S
barrier: 60.0 ± 2.1 kcal/mol
reaction energy: +1.4 ± 0.7 kcal/mol


reactant: C#C[C@]12C[C@H](CPN1)C2
product: C#CC(=C)NPCC=C
barrier: 49.8 ± 2.1 kcal/mol
reaction energy: +11.0 ± 0.6 kcal/mol

reactant: C#C[C@]12C[C@H](CPN1)C2
product: C#CC1=CC(CPN)C1
barrier: 77.4 ± 0.7 kcal/mol
reaction energy: +11.6 ± 0.6 kcal/mol


reactant: CCC(=S)B(C)[C@@H](C)[C@H](C)P
product: CC[C@@H]1P[C@@H](C)[C@H](C)B(C)S1
barrier: 30.7 ± 0.9 kcal/mol
reaction energy: -38.4 ± 0.8 kcal/mol

reactant: CCC(=S)B(C)[C@@H](C)[C@H](C)P
product: C.CCC(=S)B(C)C(C)C=P
barrier: 90.3 ± 2.1 kcal/mol
reaction energy: +17.3 ± 0.8 kcal/mol